[1,5] hydrogen shift, calculated barrier and reaction energy (gas phase, electronic energies; closed-shell steps only; machine-learned potential)

(barrier, reaction energy; kJ/mol)
C/C=C(/C/C(CBr)=N\C)N=S → C=C/C(C/C(CBr)=N\C)=N\S: 89 ± 9, -49 ± 9
C=C(C)/C=N\C(C)O → CC(C)=C/N=C(\C)O: 143 ± 2, -81 ± 2
C=C/C(O)=C(\N)Cl → C/C=C(/O)C(=N)Cl: 162 ± 2, -33 ± 2
COC(=O)/N=C(/C)CO → CO/C(O)=N/C(C)=C/O: 163 ± 3, 61 ± 3
N[C@@H]1S[C@@H]1C#CN=O → NC1SC1=C=C=NO: 244 ± 3, -35 ± 2
CC1C/C(=N\C#N)C1(C)C → CC1C=C(N=C=N)C1(C)C: 248 ± 3, 56 ± 3